Substituent effects on [R]CC(=O)OC(C=C)CF ([3,3] sigmatropic shift), computed (electronic energies, gas phase; lowest routes found; ±3 kJ/mol)

R = methoxymethyl: C=CC(CF)OC(=O)CCOC → COCCC(=O)OC/C=C/CF

| R | barrier relative to R = H (kJ/mol) | reaction energy (kJ/mol) |
|---|---|---|
| dimethylphosphino | -5 | 1 |
| methylthio | -3 | -2 |
| ethynyl | -3 | 2 |
| H | 0 | 1 |
| methoxymethyl | 2 | 7 |
(R = H: 190 kJ/mol)